Hydrogen shift, calculated (gas phase, electronic energies; closed-shell steps only; from a machine-learned potential)

reaction energy, barrier in kcal/mol
[NH2+]=C1[BH-]=CCC1>>NC1BC=CC1  -1.1 ± 0.4  83.3 ± 0.4
C[C@H]1CC2=CC[C@@H](C1)N2>>C[C@H]1C=C2[CH-]C[C@@H](C1)[NH2+]2  61.1 ± 0.6  75.5 ± 0.6
C[C@]1(CCl)SC[C@H](Cl)C1=S>>CC1(CCl)[SH+]CC(Cl)=C1[S-]  41.5 ± 0.7  52.6 ± 0.7
C[C@H]1C[BH2-][N+]2=C1[C@@](C)(O)CC2>>C[C@H]1CBN2CC[C@](C)(O)[C@H]12  -21.6 ± 0.8  40.7 ± 0.8
C#CC1=NOC2CN12>>C#C[C-]1NOC2=[N+]1C2  64.9 ± 2.1  97.9 ± 0.6
CC(C)C1=CC(C)(S)CN1[SiH3]>>CC(C)C1=[N+]([SiH3])[CH-]C(C)(S)C1  33.1 ± 0.8  59.7 ± 0.8
CC(C)(C)C1=CNCC1>>CC(C)(C)C1C=[NH+][CH-]C1  32.6 ± 0.6  60.6 ± 0.7
C=C1NOCC(CC)=C1C>>C=C1[NH2+]OC=C(CC)[C-]1C  50.7 ± 0.7  62.4 ± 0.7
NN1C(=O)C[C@H]2C[C@H]21>>N[NH+]1C([O-])=CC2CC21  37.7 ± 0.6  81.9 ± 0.6
CC1OCNN(C)C1=S>>CC1=C([S-])[NH+](C)NCO1  31.2 ± 0.6  86.3 ± 0.6
CCC1BOCC1=O>>CCC1[BH2-][O+]=CC1=O  43.2 ± 0.6  69.0 ± 0.6
CC1OCNN(C)C1=S>>C[C@H]1OCN=[N+](C)[C@@H]1[S-]  32.9 ± 0.6  80.8 ± 2.1